Calculated start, saddle point and product (electronic energies, gas phase; ±0.6 kcal/mol)

C=C=C1CNOC1/C=C/P → C=C[C@]12CNO[C@H]1[C@@H]2C=P

20
reactant, positions in Å
C -1.2 1.6 -2.0
C -0.5 0.6 -1.6
C 0.3 -0.3 -1.2
C 1.3 -1.1 -1.9
N 1.5 -2.3 -1.0
O 1.3 -1.8 0.3
C 0.2 -0.9 0.2
C 0.3 0.0 1.3
C -0.7 0.2 2.2
P -0.6 1.4 3.6
H -0.8 2.7 -1.9
H -2.1 1.5 -2.5
H 2.3 -0.6 -1.9
H 1.0 -1.4 -2.9
H 0.8 -2.9 -1.2
H -0.7 -1.6 0.3
H 1.2 0.6 1.4
H -1.6 -0.4 2.2
H 0.4 2.2 3.2
H -1.6 2.3 3.2

20
transition state, 43.1 kcal/mol above the reactant
C -1.7 1.4 -1.3
C -0.7 0.8 -0.6
C 0.1 -0.2 -0.6
C 1.4 -0.4 -1.3
N 1.5 -1.9 -1.3
O 1.1 -2.3 -0.0
C 0.1 -1.4 0.4
C 0.4 -0.6 1.6
C -0.5 0.1 2.2
P -0.6 1.9 2.3
H -2.0 2.4 -1.1
H -2.1 1.0 -2.2
H 2.2 0.0 -0.8
H 1.3 -0.0 -2.3
H 0.8 -2.3 -2.0
H -0.9 -1.9 0.5
H 1.5 -0.2 1.5
H -1.5 -0.3 2.2
H 0.8 2.0 2.1
H -0.6 1.6 0.6

20
product, -3.6 kcal/mol relative to the reactant
C -2.1 0.4 -1.2
C -0.9 0.9 -0.9
C 0.2 0.1 -0.4
C 1.5 -0.0 -1.3
N 1.6 -1.5 -1.4
O 1.2 -2.0 -0.2
C 0.1 -1.2 0.3
C 0.5 0.0 1.1
C -0.4 0.6 2.1
P -0.1 1.3 3.5
H -2.9 1.0 -1.6
H -2.4 -0.6 -1.1
H 2.3 0.4 -0.8
H 1.3 0.4 -2.3
H 0.9 -1.8 -2.1
H -0.8 -1.7 0.5
H 1.6 0.0 1.4
H -1.5 0.5 1.8
H 1.3 1.2 3.5
H -0.7 2.0 -1.1

Bond lengths, start to saddle to product (Å; atoms in order): P10–H20 1.41, 1.67, 4.70; C2–H20 5.21, 1.44, 1.08; C3–C8 2.53, 2.18, 1.53


COC1C=C(CN)O1 → CO/C=C/C(=O)CN (ring opening)

17
reactant, positions in Å
C -0.6 2.2 -1.8
O -1.2 1.0 -1.3
C -0.9 0.8 -0.0
C -1.3 -0.5 0.6
C -0.0 -0.7 0.8
C 0.9 -1.8 1.4
N 1.9 -2.2 0.5
O 0.5 0.4 0.2
H -1.0 2.3 -2.8
H -0.9 3.1 -1.2
H 0.5 2.2 -1.8
H -1.1 1.7 0.6
H -2.3 -1.0 0.8
H 0.3 -2.6 1.7
H 1.3 -1.3 2.3
H 2.5 -1.4 0.2
H 1.5 -2.6 -0.3

17
transition state, 13.5 kcal/mol above the reactant
C -1.1 2.5 -1.8
O -1.4 1.2 -1.4
C -0.8 0.8 -0.2
C -1.1 -0.5 0.4
C 0.3 -0.8 0.6
C 0.9 -1.8 1.4
N 2.1 -2.5 0.9
O 1.0 0.1 -0.0
H -1.6 2.6 -2.7
H -1.6 3.2 -1.0
H -0.1 2.7 -1.9
H -0.4 1.6 0.4
H -2.0 -1.0 0.5
H 0.2 -2.6 1.6
H 1.2 -1.4 2.4
H 2.7 -1.7 0.6
H 1.8 -2.9 0.0

17
product, -26.1 kcal/mol relative to the reactant
C -1.8 2.6 -1.6
O -1.9 1.4 -1.0
C -0.7 0.9 -0.6
C -0.5 -0.3 0.1
C 0.8 -0.7 0.4
C 0.9 -2.0 1.2
N 2.2 -2.5 1.5
O 1.8 -0.1 0.1
H -2.9 2.9 -1.9
H -1.4 3.4 -1.0
H -1.2 2.6 -2.5
H 0.2 1.5 -0.9
H -1.4 -0.8 0.4
H 0.3 -2.8 0.7
H 0.3 -1.8 2.2
H 2.7 -1.8 2.0
H 2.7 -2.7 0.7

Changing bonds at start, saddle and product (Å; atoms numbered as listed): C3–O8 1.50, 1.99, 2.80